Calculated reactions and barriers (gas phase, electronic energies; reactants and products apart; closed-shell steps only; from a machine-learned potential)

reactant: CC[C@@H]1[CH:1]=CN[C@@H:2]1C
product: CCC1[CH2:1]C=[NH+][C-:2]1C
bonds: broken C2–H3; formed C1–H3
reaction energy: 30.3 ± 0.6 kcal/mol
barrier: 59.5 ± 0.6 kcal/mol

reactant: C[C@H]1N[CH:4]=C[C@H:3]1[CH2:2][CH3:1]
product: CC1N[CH2:4]C=[CH:3]1.[CH2:1]=[CH2:2]
bonds: broken C1–H5, C2–C3; formed C4–H5
reaction energy: 30.6 ± 0.6 kcal/mol
barrier: 68.3 ± 0.6 kcal/mol

reactant: CC[C@@H]1[CH:1]=C[NH:2][C@@H:3]1[CH3:4]
product: CCC([CH2:1]C=[NH:2])[CH:3]=[CH2:4]
bonds: broken N2–C3, C4–H5; formed C1–H5
reaction energy: 11.9 ± 0.6 kcal/mol
barrier: 70.9 ± 0.6 kcal/mol

reactant: CC[C@@H]1C=C[NH:1][C@@H:2]1[CH3:3]
product: CCC1C=C[N:1]=[CH:2]1.[CH4:3]
bonds: broken N1–H4, C2–C3; formed C3–H4
reaction energy: 13.2 ± 0.6 kcal/mol
barrier: 82.8 ± 2.1 kcal/mol

reactant: CC[C@H]1[C@@H]([CH3:3])N[CH:2]=[CH:1]1
product: CC[C@H]1[C@@H]2N[CH2:2][C@H:1]1[CH2:3]2
bonds: broken C3–H4; formed C1–C3, C2–H4
reaction energy: 19.0 ± 0.6 kcal/mol
barrier: 83.7 ± 2.1 kcal/mol

reactant: CC[C@H](N)CC[C@H:1]([SiH3:2])[Cl:3]
product: CCC(N)CC[CH2:1][SiH2:2][Cl:3]
bonds: broken C1–Cl3, Si2–H4; formed C1–H4, Si2–Cl3
reaction energy: -38.9 ± 0.6 kcal/mol
barrier: 51.7 ± 0.6 kcal/mol

reactant: CC[C@H](N)C[CH2:1][C@H:2]([SiH3])[Cl:3]
product: CCC(N)C/[CH:1]=[CH:2]/[SiH3].[ClH:3]
bonds: broken C1–H4, C2–Cl3; formed Cl3–H4
reaction energy: 16.1 ± 0.6 kcal/mol
barrier: 54.1 ± 0.6 kcal/mol

reactant: CC[C@H](N)CC[C@H:1]([SiH3:2])[Cl:3]
product: CCC(N)CC[CH:1]=[SiH2:2].[ClH:3]
bonds: broken C1–Cl3, Si2–H4; formed Cl3–H4
reaction energy: 37.0 ± 0.6 kcal/mol
barrier: 70.9 ± 0.7 kcal/mol

reactant: CC[C@H:1]([NH2:2])[CH2:3]C[C@H]([SiH3])Cl
product: CC/[CH:1]=[CH:3]/CC([SiH3])Cl.[NH3:2]
bonds: broken C1–N2, C3–H4; formed N2–H4
reaction energy: 15.0 ± 0.6 kcal/mol
barrier: 74.0 ± 0.7 kcal/mol

reactant: C[CH2:1][C@@H:2](CC[C@H]([SiH3])Cl)[NH2:3]
product: C/[CH:1]=[CH:2]/CCC([SiH3])Cl.[NH3:3]
bonds: broken C1–H4, C2–N3; formed N3–H4
reaction energy: 14.5 ± 0.6 kcal/mol
barrier: 76.3 ± 0.6 kcal/mol

reactant: C[CH2:1][C@@H:2](CC[C@H]([SiH3])Cl)[NH2:3]
product: C[CH3:1].[SiH3]C(Cl)CC[CH:2]=[NH:3]
bonds: broken C1–C2, N3–H4; formed C1–H4
reaction energy: 18.8 ± 0.6 kcal/mol
barrier: 105.0 ± 0.6 kcal/mol

reactant: C[C@:3]1(C(C#N)=[O:4])C[C@H:2]1[CH3:1]
product: C/[C:3](C[CH:2]=[CH2:1])=C(/C#N)[OH:4]
bonds: broken C1–H5, C2–C3; formed O4–H5
reaction energy: 2.2 ± 0.6 kcal/mol
barrier: 58.0 ± 0.6 kcal/mol

reactant: C[C@@H:1]1[CH2:2][C@:3]1(C)[C:4](=O)C#[N:5]
product: C/[CH:1]=[C:3](/C)[CH2:2][N:5]=C=[C:4]=O
bonds: broken C1–C2, C3–C4; formed C2–N5
reaction energy: 43.7 ± 0.6 kcal/mol
barrier: 68.3 ± 0.6 kcal/mol

reactant: C[C@@:4]1(C(=O)C#N)[C@H:2]([CH3:1])[CH2:3]1
product: C/[C:4](C(=O)C#N)=[CH:2]/[CH2:3][CH3:1]
bonds: broken C1–C2, C3–C4; formed C1–C3
reaction energy: -3.8 ± 0.6 kcal/mol
barrier: 81.2 ± 2.1 kcal/mol

reactant: C[C@H]1[C@@](C)(C(=O)C#[N:2])[CH2:1]1
product: C[C@H]1[C@@]2(C)C([O-])=C=[NH+:2][C@@H:1]12
bonds: broken C1–H3; formed C1–N2, N2–H3
reaction energy: 37.7 ± 0.6 kcal/mol
barrier: 90.2 ± 0.6 kcal/mol

reactant: C[C@@H]1C[C@:1]1([CH3:2])[C:3](=O)C#N
product: CC1C[C:1]1=[CH2:2].N#C[CH:3]=O
bonds: broken C1–C3, C2–H4; formed C3–H4
reaction energy: 47.4 ± 0.6 kcal/mol
barrier: 96.6 ± 2.1 kcal/mol

reactant: C/[CH:1]=C(\CF)[C:2](C)(C)[CH2:3][CH3:4]
product: C[CH2:1]C(CF)=[C:2](C)C.[CH2:3]=[CH2:4]
bonds: broken C2–C3, C4–H5; formed C1–H5
reaction energy: 24.9 ± 0.7 kcal/mol
barrier: 58.1 ± 0.7 kcal/mol

reactant: CCC(C)(C)/C(=C/[CH3:1])[CH2:2][F:3]
product: CCC(C)(C)C(C=[CH2:1])=[CH2:2].[FH:3]
bonds: broken C1–H4, C2–F3; formed F3–H4
reaction energy: 10.4 ± 0.7 kcal/mol
barrier: 60.1 ± 0.8 kcal/mol

reactant: C(P1SS1)[CH:2]=[O:1].CCOC(C)[OH:3]
product: CCO[C@@H](C)[O:3][C@@H:2](CP1SS1)[OH:1]
bonds: broken O3–H4; formed O1–H4, C2–O3
reaction energy: -13.9 ± 0.8 kcal/mol
barrier: 41.6 ± 0.8 kcal/mol

reactant: CCOC(C)[OH:3].O=[CH:1][CH2:2]P1SS1
product: CCOC(C)[O:3][CH:1]=O.S1SP1[CH3:2]
bonds: broken C1–C2, O3–H4; formed C1–O3, C2–H4
reaction energy: -12.0 ± 0.8 kcal/mol
barrier: 67.4 ± 0.8 kcal/mol

reactant: BO[C@:1]12C[C@H:2]1N=C2C
product: BO[C:1]1=C(C)N=[CH:2]C1
bonds: broken C1–C2
reaction energy: -45.3 ± 0.6 kcal/mol
barrier: 27.1 ± 2.2 kcal/mol

reactant: BO[C@]12[CH2:1][C@H:2]1N=[C:3]2C
product: BO[C@@]12[CH2:1][C@:3]1(C)N=[CH:2]2
bonds: broken C1–C2; formed C1–C3
reaction energy: 2.4 ± 0.6 kcal/mol
barrier: 33.6 ± 0.6 kcal/mol

reactant: B[O:1][C@:2]12[CH2:3][C@H:4]1N=[C:5]2C
product: B[O:1][C:5]1(C)N=[CH:4][C:2]1=[CH2:3]
bonds: broken O1–C2, C3–C4; formed O1–C5
reaction energy: -21.1 ± 0.6 kcal/mol
barrier: 60.6 ± 2.1 kcal/mol

reactant: BO[C@@:1]12C(C)=[N:4][C@@H:3]1[CH2:2]2
product: BO[c:1]1c(C)[nH:4][cH:3][cH:2]1
bonds: broken C1–C3, C2–H5; formed N4–H5
reaction energy: -59.4 ± 0.6 kcal/mol
barrier: 66.2 ± 0.6 kcal/mol

reactant: BO[C@]12C[C@H]1[N:1]=C2[CH3:2]
product: BO[C@]12C[C@H]1[NH:1]C2=[CH2:2]
bonds: broken C2–H3; formed N1–H3
reaction energy: -2.1 ± 0.6 kcal/mol
barrier: 76.2 ± 0.6 kcal/mol

reactant: N#C[C:2]1([CH3:1])C[PH:3]1
product: N#C[C:2](C[PH2:3])=[CH2:1]
bonds: broken C1–H4, C2–P3; formed P3–H4
reaction energy: 4.1 ± 0.4 kcal/mol
barrier: 59.6 ± 2.0 kcal/mol

reactant: CC1([C:1]#[N:2])C[PH:3]1
product: CC12C[P:3]1[C:1]2=[NH:2]
bonds: broken P3–H4; formed C1–P3, N2–H4
reaction energy: 20.0 ± 0.4 kcal/mol
barrier: 77.7 ± 2.0 kcal/mol

reactant: N#C[C:2]1([CH3:1])[CH2:3][PH:4]1
product: N#C[C:2](=[CH2:3])[PH:4][CH3:1]
bonds: broken C1–C2, C3–P4; formed C1–P4
reaction energy: 1.5 ± 0.4 kcal/mol
barrier: 78.9 ± 2.0 kcal/mol

reactant: CC1([C:1]#[N:2])P[CH2:3]1
product: C[C@]12P[C@@H:3]1[C:1]2=[NH:2]
bonds: broken C3–H4; formed C1–C3, N2–H4
reaction energy: 39.5 ± 0.4 kcal/mol
barrier: 104.6 ± 0.4 kcal/mol

reactant: CC(=C/N=[C:2](/C)F)[CH3:1]
product: CC(/C=N\[CH:2](C)F)=[CH2:1]
bonds: broken C1–H3; formed C2–H3
reaction energy: 15.4 ± 0.6 kcal/mol
barrier: 48.2 ± 0.6 kcal/mol

reactant: CC(C)=C/N=[C:1](/[CH3:2])[F:3]
product: CC(C)=CN=[C:1]=[CH2:2].[FH:3]
bonds: broken C1–F3, C2–H4; formed F3–H4
reaction energy: 31.0 ± 0.6 kcal/mol
barrier: 51.5 ± 0.6 kcal/mol

reactant: CC(=C/[N:2]=[C:3](/C)F)[CH3:1]
product: CC1=C[NH:2][C:3](C)(F)[CH2:1]1
bonds: broken C1–H4; formed C1–C3, N2–H4
reaction energy: -8.2 ± 0.6 kcal/mol
barrier: 99.4 ± 0.6 kcal/mol

reactant: CC(C(C=S)=[NH:1])P(C)[OH:2]
product: CC(/C(=C\[S-])[NH2:1])P(C)#[O+:2]
bonds: broken O2–H3; formed N1–H3
reaction energy: 6.3 ± 2.1 kcal/mol
barrier: 21.8 ± 0.7 kcal/mol

reactant: CC(C(=N)[CH:1]=[S:2])P(C)[OH:3]
product: C[C@H]1C(=N)[C@H:1]([SH:2])[O:3]P1C
bonds: broken O3–H4; formed C1–O3, S2–H4
reaction energy: -5.4 ± 0.7 kcal/mol
barrier: 32.8 ± 0.6 kcal/mol

reactant: C[CH:1](C(=N)C=S)[P:2](C)[OH:3]
product: C/[C:1](C(=N)C=S)=[P:2]/C.[OH2:3]
bonds: broken C1–H4, P2–O3; formed O3–H4
reaction energy: 35.1 ± 0.6 kcal/mol
barrier: 65.0 ± 0.6 kcal/mol

reactant: C[CH:1](C(=N)C=S)[P:2](C)[OH:3]
product: C[CH2:1]C(=N)C=S.C[P:2]=[O:3]
bonds: broken C1–P2, O3–H4; formed C1–H4
reaction energy: 23.4 ± 0.6 kcal/mol
barrier: 74.3 ± 0.6 kcal/mol

reactant: CCSN[SiH3:1].N=C(F)CC[OH:2]
product: CCSN[SiH2:1][O:2]CCC(=N)F.[H:3][H:4]
bonds: broken Si1–H3, O2–H4; formed Si1–O2, H3–H4
reaction energy: -21.9 ± 0.8 kcal/mol
barrier: 33.9 ± 0.8 kcal/mol

reactant: CCSN[SiH3:1].OCC[C:3](F)=[NH:2]
product: CCSN[SiH2:1][NH:2][CH:3](F)CCO
bonds: broken Si1–H4; formed Si1–N2, H4–C3
reaction energy: -40.3 ± 0.8 kcal/mol
barrier: 38.5 ± 0.8 kcal/mol

reactant: CCSN[SiH3:1].N=[C:2](CCO)[F:3]
product: CCSN[SiH2:1][F:3].N=[CH:2]CCO
bonds: broken Si1–H4, C2–F3; formed Si1–F3, H4–C2
reaction energy: -47.0 ± 0.8 kcal/mol
barrier: 49.8 ± 0.8 kcal/mol

reactant: CC(C)(O)[C:2](C)([S:1]C)[CH3:3]
product: CC(C)(O)[C:2](C)=[CH2:3].C[SH:1]
bonds: broken S1–C2, C3–H4; formed S1–H4
reaction energy: 24.0 ± 0.6 kcal/mol
barrier: 66.7 ± 0.8 kcal/mol

reactant: CSC(C)(C)[C:1](C)([CH3:2])[OH:3]
product: CSC(C)(C)[C:1](C)=[O:3].[CH4:2]
bonds: broken C1–C2, O3–H4; formed C2–H4
reaction energy: 5.1 ± 0.6 kcal/mol
barrier: 86.0 ± 0.6 kcal/mol

reactant: CC(O)(Br)C=[NH:3].O=[C:1]1CSO[O:2]1
product: CC(O)(Br)/C=[N:3]/[C:1](=O)CSO[OH:2]
bonds: broken C1–O2, N3–H4; formed C1–N3, O2–H4
reaction energy: -5.5 ± 0.8 kcal/mol
barrier: 35.9 ± 0.9 kcal/mol

reactant: CC(O)(Br)[CH:3]=[NH:4].O1OC(=[O:1])[CH2:2]S1
product: C[C@](O)(Br)[C@@H:3]([O:1]C1=[CH:2]SOO1)[NH2:4]
bonds: broken C2–H5; formed O1–C3, H5–N4
reaction energy: 10.7 ± 0.8 kcal/mol
barrier: 36.0 ± 0.8 kcal/mol

reactant: CC(Br)(C=N)[OH:3].O=[C:1]1CSO[O:2]1
product: CC(Br)(C=N)[O:3][C:1](=O)CSO[OH:2]
bonds: broken C1–O2, O3–H4; formed C1–O3, O2–H4
reaction energy: -4.3 ± 0.8 kcal/mol
barrier: 45.9 ± 0.8 kcal/mol

reactant: C1SOO[C:2]1=[O:1].CC(Br)(C=N)[OH:3]
product: C[C@](Br)(C=N)[O:3][C@:2]1([OH:1])CSOO1
bonds: broken O3–H4; formed O1–H4, C2–O3
reaction energy: 1.8 ± 0.8 kcal/mol
barrier: 47.7 ± 0.8 kcal/mol